Substituent effects on [R]C(Cl)CC, computed (gas phase, electronic energies; closed-shell steps only; lowest routes found; from a machine-learned potential, ±0.5 kcal/mol)

R = ethyl: CCC(Cl)CC → CCC(C)CCl

R,barrier / kcal/mol,reaction energy / kcal/mol
aminomethyl,68,2
silyl,71,0
tert-butyl,72,3
isopropyl,72,2
methoxymethyl,72,0
ethyl,73,2
acetyl,74,-1
methoxy,74,4
hydroxy,75,1
methoxycarbonyl,76,-2
chloromethyl,77,0
carboxy,77,-3
trifluoromethoxy,80,-1
fluoro,82,0